Computed reactions and their energies (gas phase, electronic energies; reactants and products apart; closed-shell steps only; machine-learned potential, ±0.8 kcal/mol)

reaction, reaction energy (kcal/mol)
CC/C=C/N(C)P -> CCC(P)/C=N/C | -1.0
CC/C=C/N(C)P -> CCC/C=[N+](\C)[PH-] | 16.6
C#CC=C=NC.CC1=CC(N)N1 -> C#CCNC1C=C(C)N1.[C-]#[N+]C | 0.0
CC(O)C(=O)Br.O=CC1C=C1 -> C[C@@H](O)C(=O)[C@H]1[C@@H](Br)[C@@H]1C=O | -44.5
CC(O)C(=O)Br.O=CC1C=C1 -> C[C@@H](O)[C@](O)(Br)[C@@H]1C=C1C=O | -9.1
CC(O)C(=O)Br.O=CC1C=C1 -> C[C@@H](O)[C@H](Br)O[C@H]1C=C1C=O | -1.3
CC(O)C(=O)Br.O=CC1C=C1 -> C[C@@H](O)[C@@H](Br)O[C@@H]1C=C1C=O | -0.9
CC(O)C(=O)Br.O=CC1C=C1 -> C[C@@H](O[C@@H]1C[C@@H]1C=O)C(=O)Br | -38.3
CC(O)C(=O)Br.O=CC1C=C1 -> C[C@@H](O)[C@]1(Br)O[C@@H]2[C@@H](C=O)[C@@H]21 | -16.4